Computed reactions and their energies (electronic energies, gas phase; from a machine-learned potential, ±0.6 kcal/mol)

C#Cc1cc[nH:1][n:2]1 → C#Cc1cc[n:1][nH:2]1 ([1,5] hydrogen shift): broken N1–H3; formed N2–H3; reaction energy -1 kcal/mol

C#Cc1c[cH:1][nH:2]n1 → C#CC1=C[CH2:1][N:2]=N1 ([1,5] hydrogen shift): broken N2–H3; formed C1–H3; reaction energy 27 kcal/mol

C#[C:3][c:2]1cc[nH][n:1]1 → C#[C:3][n+:1]1[nH]cc[c-:2]1 ([1,2] shift of a group): broken C2–C3; formed N1–C3; reaction energy 65 kcal/mol


CC(C)c1cc(Cl)[n:2][nH:1]1 → CC(C)c1cc(Cl)[nH:2][n:1]1 ([1,5] hydrogen shift): broken N1–H3; formed N2–H3; reaction energy 1 kcal/mol

CC(C)[c:1]1cc(Cl)n[nH:2]1 → CC(C)[CH:1]1C=C(Cl)N=[N:2]1 ([1,5] hydrogen shift): broken N2–H3; formed C1–H3; reaction energy 28 kcal/mol

CC([c:1]1cc(Cl)[n:2][nH]1)[CH3:3] → C[C@H]1[C@:1]2(C=C(Cl)[NH:2]N2)[CH2:3]1 (rearrangement): broken C3–H4; formed C1–C3, N2–H4; reaction energy 48 kcal/mol


CCC(/C=[CH:1]/O)=C(\N)[NH:2]C → CCC(=C/[CH2:1]O)/C(N)=[N:2]/C ([1,5] hydrogen shift): broken N2–H3; formed C1–H3; reaction energy -8 kcal/mol

CCC(/C=C/O)=C(\[NH2:1])[NH:2]C → CCC(/C=C/O)=C(\[NH-:1])[NH2+:2]C ([1,3] hydrogen shift): broken N1–H3; formed N2–H3; reaction energy 36 kcal/mol

CCC(/C=C/O)=C(\[NH2:1])[NH:2]C → CCC(/C=C/O)=C(\[NH3+:1])[N-:2]C ([1,3] hydrogen shift): broken N2–H3; formed N1–H3; reaction energy 44 kcal/mol

CCC(=C(\N)NC)/[CH:1]=C/[OH:2] → CC/C(=C(\N)NC)[CH2:1]C=[O:2] ([1,3] hydrogen shift): broken O2–H3; formed C1–H3; reaction energy -7 kcal/mol

CCC(/C=[CH:1]/O)=C(\N)[NH:2][CH3:3] → CC/C(=C/[CH:1](O)[CH3:3])C(N)=[NH:2] ([1,5] shift of a group): broken N2–C3; formed C1–C3; reaction energy -17 kcal/mol